Reactions found by calculation (gas phase, electronic energies; products apart, ions in contact; closed-shell steps only; machine-learned potential)

CC(O/C(C)=[NH+:1]\[CH2:3][O:4][CH3:5])=[O:2]>>CC(O/C(C)=[O+:2]/[CH3:5])=[NH:1].[CH2:3]=[O:4]
broken N1–C3, O4–C5; formed O2–C5
activation energy 340 ± 3 kJ/mol   ΔE 117 ± 3 kJ/mol

C[C:3](=O)[O:2]/C(=[NH+]\[CH2:4][O:5]C)[CH3:1]>>C[C:3](=O)[O:5]C.[NH+](C(=[CH2:1])[OH:2])=[CH2:4]
broken C1–H6, O2–C3, C4–O5; formed O2–H6, C3–O5
activation energy 349 ± 3 kJ/mol   ΔE 81 ± 3 kJ/mol

CC(=O)O/C(C)=[NH+]\[CH2:1][O:2][CH3:3]>>CC(=O)O/C(C)=[NH+]\[CH:1]=[O:2].[CH4:3]
broken C1–H4, O2–C3; formed C3–H4
activation energy 372 ± 3 kJ/mol   ΔE 15 ± 3 kJ/mol

COC/[NH+:1]=[C:2](/[CH3:3])[O:4][C:5](C)=O>>COC[N:1]=[C:2]=[O:4].C[C:5]#[O+].[CH4:3]
broken N1–H6, C2–C3, O4–C5; formed C3–H6
activation energy 409 ± 3 kJ/mol   ΔE 172 ± 3 kJ/mol

* * *

C[C@H:1]1C2=C[C@H:4](P(F)O2)[O:3][CH2:2]1>>C/[CH:1]=C1\C=[CH:4]P(F)O1.[CH2:2]=[O:3]
broken C1–C2, O3–C4
activation energy 61 ± 3 kJ/mol   ΔE -115 ± 3 kJ/mol

C[C@@H]1CO[C@@H:1]2C=C1O[P:2]2F>>CC1CO[CH:1]=C[C-]1/[O+]=[P:2]/F
broken C1–P2
activation energy 142 ± 9 kJ/mol   ΔE -30 ± 9 kJ/mol